Isomers, calculated energies in kcal/mol (gas phase, electronic energies; best shapes found; from a machine-learned potential)

| isomer | energy |
|---|---|
| C1CO[C@H]2CC[C@H]2C1 | 0.0 |
| C[C@H]1CO[C@@H]2CC[C@H]12 | 0.1 ± 0.3 |
| C=CCO/C=C/CC | 15.7 ± 0.3 |
| C=CCOC1CCC1 | 21.0 ± 0.3 |

---

| isomer | energy |
|---|---|
| CCS/C=C(\C=O)SNC | 0.0 |
| CCOC(NC)C1=CSS1 | 3.3 ± 0.7 |
| CCO/C=C(\C=S)SNC | 14.9 ± 0.7 |

---

| isomer | energy |
|---|---|
| Cc1coc(N=O)n1 | 0.0 |
| C#CN(C)C(=O)N=O | 39.7 ± 2.1 |
| C[N+]1=C=CO/C1=N\[O-] | 53.5 ± 0.6 |
| C/[N+]([O-])=C1\N=C=CO1 | 60.2 ± 2.1 |

---

| isomer | energy |
|---|---|
| O/C=N/CC=S | 0.0 |
| O=CSC1CN1 | 9.7 ± 0.4 |
| O[C@H]1S[C@@H]2CN12 | 23.0 ± 0.4 |

---

| isomer | energy |
|---|---|
| C[C@@H](NC=S)[C@@H](Cl)O/C=N\O | 0.0 |
| C[C@H]1N[C@@H](S)/C(=N\O)O[C@@H]1Cl | 0.8 ± 0.8 |
| C[C@H]1N[C@@H](S)[C@@H](N=O)O[C@@H]1Cl | 16.6 ± 0.8 |
| C[C@H]1[NH2+][C@@H]([S-])[C@@H](N=O)O[C@@H]1Cl | 39.9 ± 0.8 |